Lowest calculated barriers found (electronic energies, gas phase; reactants and products apart; closed-shell steps only)

{
  "reactant": "CC/C(O)=C\\O.S=C1CSCO1",
  "reactions_kcal_mol": [
    {
      "product": "CC[C@@]1(O)[C@@H](O)S[C@]12CSCO2",
      "reaction_energy": -24,
      "barrier": 31,
      "error": 1,
      "type": "[2+2] cycloaddition"
    }
  ]
}

{
  "reactant": "CC/C(=C\\Br)C(O)CC",
  "reactions_kcal_mol": [
    {
      "product": "C=C.CC/C(=C/O)CBr",
      "reaction_energy": 24,
      "barrier": 62,
      "error": 1,
      "type": "loss of ethylene"
    },
    {
      "product": "CC[C@@H]1O[C@@]1(CC)CBr",
      "reaction_energy": 7,
      "barrier": 68,
      "error": 1
    },
    {
      "product": "C/C=C/C(=C/Br)CC.O",
      "reaction_energy": 9,
      "barrier": 70,
      "error": 1,
      "type": "loss of water"
    },
    {
      "product": "CC/C=C/Br.CCC=O",
      "reaction_energy": 16,
      "barrier": 79,
      "error": 2
    },
    {
      "product": "CC.CC/C(C=O)=C\\Br",
      "reaction_energy": 11,
      "barrier": 88,
      "error": 1,
      "type": "loss of ethane"
    },
    {
      "product": "CC/C=C\\Br.CCC=O",
      "reaction_energy": 15,
      "barrier": 89,
      "error": 1
    }
  ]
}

{
  "reactant": "C#CCC(C)C(C)=S",
  "reactions_kcal_mol": [
    {
      "product": "C=C=CS/C(C)=C\\C",
      "reaction_energy": 4,
      "barrier": 30,
      "error": 1,
      "type": "[3,3] sigmatropic shift"
    },
    {
      "product": "C=C=C.C=CC(C)=S",
      "reaction_energy": 22,
      "barrier": 55,
      "error": 1
    },
    {
      "product": "C#CCC(C)C(=C)S",
      "reaction_energy": 5,
      "barrier": 59,
      "error": 1,
      "type": "[1,3] hydrogen shift"
    },
    {
      "product": "C#CC/C(C)=C(/C)S",
      "reaction_energy": 4,
      "barrier": 62,
      "error": 1,
      "type": "[1,3] hydrogen shift"
    }
  ]
}

{
  "reactant": "C=C(C)/C(C)=C/C(C)O",
  "reactions_kcal_mol": [
    {
      "product": "CC1=C(C)[C@@H]([C@H](C)O)C1",
      "reaction_energy": 4,
      "barrier": 45,
      "error": 1,
      "type": "ring closure (ring of 4)"
    },
    {
      "product": "C=C(C)[C@@H](C)[C@H]1O[C@@H]1C",
      "reaction_energy": 13,
      "barrier": 73,
      "error": 1
    },
    {
      "product": "C=C(C)C(C)=C=CC.O",
      "reaction_energy": 22,
      "barrier": 78,
      "error": 1,
      "type": "loss of water"
    },
    {
      "product": "C.C=C(C)/C(C)=C/C=O",
      "reaction_energy": 8,
      "barrier": 91,
      "error": 1,
      "type": "loss of methane"
    }
  ]
}

{
  "reactant": "NN1CC1(O)C=S",
  "reactions_kcal_mol": [
    {
      "product": "[NH2+]=NC/C(O)=C\\[S-]",
      "reaction_energy": 3,
      "barrier": 4,
      "error": 1,
      "type": "ring opening"
    },
    {
      "product": "N=NC/C(O)=C/S",
      "reaction_energy": -16,
      "barrier": 41,
      "error": 1
    }
  ]
}

{
  "reactant": "CC1=C(F)C(C)(C)SC1",
  "reactions_kcal_mol": [
    {
      "product": "C=C(C)C(C)(F)C(C)=S",
      "reaction_energy": 15,
      "barrier": 72,
      "error": 1
    },
    {
      "product": "C.Cc1csc(C)c1F",
      "reaction_energy": 3,
      "barrier": 78,
      "error": 1,
      "type": "loss of methane"
    }
  ]
}

{
  "reactant": "CCSC1CCCC1=C=O",
  "reactions_kcal_mol": [
    {
      "product": "CC=S.O=CC1=CCCC1",
      "reaction_energy": 17,
      "barrier": 46,
      "error": 1
    },
    {
      "product": "CCC(=C=O)CCCC=S",
      "reaction_energy": 15,
      "barrier": 73,
      "error": 1
    }
  ]
}

{
  "reactant": "C=C(Br)C(CC)N=C=O",
  "reactions_kcal_mol": [
    {
      "product": "CC/C=C(\\Br)COC#N",
      "reaction_energy": 26,
      "barrier": 44,
      "error": 1,
      "type": "[3,3] sigmatropic shift"
    },
    {
      "product": "CC/C=C(/Br)COC#N",
      "reaction_energy": 28,
      "barrier": 47,
      "error": 1,
      "type": "[3,3] sigmatropic shift"
    },
    {
      "product": "CCC1=NC(=O)CC1Br",
      "reaction_energy": -12,
      "barrier": 62,
      "error": 1
    },
    {
      "product": "C=C(Br)/C=C/C.N#CO",
      "reaction_energy": 39,
      "barrier": 62,
      "error": 1
    },
    {
      "product": "CCC1(Br)C=NC(=O)C1",
      "reaction_energy": -7,
      "barrier": 64,
      "error": 2
    },
    {
      "product": "Br.C#CC(CC)N=C=O",
      "reaction_energy": 35,
      "barrier": 70,
      "error": 1,
      "type": "loss of hydrogen bromide"
    },
    {
      "product": "C=C.C=C(Br)/C=N/C=O",
      "reaction_energy": 45,
      "barrier": 72,
      "error": 1,
      "type": "loss of ethylene"
    },
    {
      "product": "CCC1NC(=O)C=C1Br",
      "reaction_energy": -15,
      "barrier": 76,
      "error": 1
    },
    {
      "product": "C=C(Br)/C(CC)=N\\[C]O",
      "reaction_energy": 51,
      "barrier": 93,
      "error": 1,
      "type": "[1,4] hydrogen shift"
    },
    {
      "product": "C=C(Br)/C(CC)=N/[C]O",
      "reaction_energy": 50,
      "barrier": 96,
      "error": 1,
      "type": "[1,4] hydrogen shift"
    }
  ]
}